Easiest reactions found, calculated (electronic energies, gas phase; products apart; closed-shell steps only)

C[Si](C)(C)C(O)Cc1ccc(Cl)cc1
→ C=C1C=CC(Cl)=CC1.C[Si](C)(C)C=O: barrier 2.59 ± 0.04 eV   reaction energy 2.22 ± 0.04 eV
→ C[Si](C)(C)/C=C/c1ccc(Cl)cc1.O: barrier 2.90 ± 0.04 eV   reaction energy 0.26 ± 0.04 eV  (loss of water)
→ C[Si](C)(C)[C@@H]1CC2=CC=C(Cl)C[C@H]2O1: barrier 3.59 ± 0.05 eV   reaction energy 1.03 ± 0.04 eV
→ C[Si](C)(C)C=O.Cc1ccc(Cl)cc1: barrier 3.91 ± 0.04 eV   reaction energy 0.84 ± 0.04 eV
→ C[Si](C)(C)[C@@H]1CC2=CC=C(Cl)[C@@H](C2)O1: barrier 4.10 ± 0.10 eV   reaction energy 2.07 ± 0.04 eV

OCCCCO
→ C=CCCO.O: barrier 3.10 ± 0.01 eV   reaction energy 0.54 ± 0.01 eV  (loss of water)
→ C1CCOC1.O: barrier 3.15 ± 0.01 eV   reaction energy 0.21 ± 0.01 eV  (loss of water)
→ C=CCO.CO: barrier 3.90 ± 0.09 eV   reaction energy 1.24 ± 0.01 eV  (loss of methanol)
→ O=CCCCO.[H][H]: barrier 4.04 ± 0.01 eV   reaction energy 1.05 ± 0.01 eV  (loss of hydrogen)
→ C=O.CCCO: barrier 4.07 ± 0.01 eV   reaction energy 0.88 ± 0.01 eV  (loss of formaldehyde)
→ O.OCC1CC1: barrier 4.54 ± 0.01 eV   reaction energy 0.81 ± 0.01 eV  (loss of water)
→ C=C.OCCO: barrier 4.75 ± 0.09 eV   reaction energy 1.14 ± 0.01 eV  (loss of ethylene)